Calculated relative energies of isomers, eV (electronic energies, gas phase; best shapes found; machine-learned potential, ±0.03 eV)

OC[C@H]1COC[C@]1(O)F  0.00
C=C(CO)C(O)(F)CO  0.30
C[C@]1(CO)OC[C@]1(O)F  0.55